[1,3] hydrogen shift: 25 computed examples (gas phase, no zero-point energy; closed-shell steps only; ±0.6 kcal/mol)

(reaction energy; kcal/mol)
CCC1(O)OCNC1=O>>CCC1(O)OCN=C1O  8
C=C(O)SC(=C)F>>C=C(F)SC(C)=O  -18
CC(Cc1ccccc1)C(=O)[O-]>>C/C(Cc1ccccc1)=C(/[O-])O  23
CC(CC#N)C(=O)[O-]>>C/C(CC#N)=C(/[O-])O  23
CO[C@@H](C)[C@@H](N)C(C)=N>>COC(C)/C(N)=C(/C)N  2
CC(N)C(=O)[O-]>>C/C(N)=C(/[O-])O  29
CN(C)CCC(=O)[O-]>>CN(C)C/C=C(\[O-])O  20
COC(CCc1ccccc1)C(=O)[O-]>>CO/C(CCc1ccccc1)=C(\[O-])O  29
C=C(N)NCF>>C=C([NH3+])[N-]CF  41
CS(=O)(=O)CC(C#N)C(=O)[O-]>>CS(=O)(=O)C/C(C#N)=C(\[O-])O  4
O=C(CBr)C1CC1>>O/C(=C/Br)C1CC1  13
CP(C)C(CS(C)(=O)=O)C(=O)[O-]>>CP(C)/C(CS(C)(=O)=O)=C(/[O-])O  12
CC(B(O)O)C(=O)[O-]>>CC(=[B-](O)O)C(=O)O  13
C=C(CC)C(=C)C(N)=O>>C=C(CC)C(=C)C(=N)O  11
O=CCCC(=O)[O-]>>O=CC/C=C(\[O-])O  20
C=C1C(O)=CNCN1C>>C=C1C(=O)CNCN1C  -6
N/C=C(/F)C1C=CCCC1>>N=C[C@@H](F)[C@H]1C=CCCC1  -3
COC(Cc1ccc(Cl)cc1)C(=O)[O-]>>CO/C(Cc1ccc(Cl)cc1)=C(\[O-])O  27
C/C=N/NC=O>>C=CNNC=O  12
CC(=O)CCSCN>>C=C(O)CCSCN  11
CC(=O)CC#CSO>>C=C(O)CC#CSO  11
CC1(C)CC(=O)SNN1>>CC1(C)C=C(O)SNN1  16
COC1OC(=O)OC1=O>>COc1oc(=O)oc1O  28
CC(C)CCC(=O)[O-]>>CC(C)C/C=C(\[O-])O  23
CCCN1SCN=NC1S>>CCCN1SCN=[NH+]C1[S-]  18